Easiest reactions found, calculated (electronic energies, gas phase; products apart; ±2 kJ/mol)

NC1=NC(O)CO1
  N=C(N)OCC=O   barrier 193 kJ/mol; ΔE = 47 kJ/mol
  N=C1NC(O)CO1   barrier 234 kJ/mol; ΔE = 17 kJ/mol  ([1,3] hydrogen shift)
  Nc1ncco1.O   barrier 254 kJ/mol; ΔE = 32 kJ/mol  (loss of water)
  C/C(O)=N\C(N)=O   barrier 256 kJ/mol; ΔE = -79 kJ/mol
  NC1(O)N=CCO1   barrier 263 kJ/mol; ΔE = 32 kJ/mol  ([1,3] shift of a group)
  N=C=NC(O)CO   barrier 286 kJ/mol; ΔE = 92 kJ/mol